Computed barriers and reaction energies (electronic energies, gas phase; products apart; closed-shell steps only)

CC(/[O+]=C(C)\C=[CH:1]\CC(=O)O)=[O:2] → CC1=C[CH:1](CC(=O)O)[O+:2]=C(C)O1 (ring closure (ring of 6)): formed C1–O2; Ea = 9 ± 1 kcal/mol, energy change -13 ± 1 kcal/mol

* * *

BrC1=[N:1]OC[CH2:2][CH2:3][S:4]1 → BrC([NH:1]OC[CH:2]=[CH2:3])=[S:4] (rearrangement): broken C2–H5, C3–S4; formed N1–H5; Ea = 59 ± 1 kcal/mol, energy change 13 ± 1 kcal/mol

Br[C:1]1=N[O:2][CH2:3][CH2:4]CS1 → Br[CH:1](N=[O:2])SC[CH:4]=[CH2:3] (rearrangement): broken O2–C3, C4–H5; formed C1–H5; Ea = 62 ± 1 kcal/mol, energy change 23 ± 1 kcal/mol

BrC1=N[O:1][CH2:2][CH2:3]CS1 → Br/C(=N/[OH:1])SC[CH:3]=[CH2:2] (rearrangement): broken O1–C2, C3–H4; formed O1–H4; Ea = 72 ± 1 kcal/mol, energy change 8 ± 1 kcal/mol

BrC1=NOC[CH2:1][CH2:2][S:3]1 → Br/C(=N/OC[CH:1]=[CH2:2])[SH:3] (rearrangement): broken C1–H4, C2–S3; formed S3–H4; Ea = 73 ± 2 kcal/mol, energy change 13 ± 1 kcal/mol

BrC1=NOC[CH2:1][CH2:2][S:3]1 → BrC1=NOC[CH:1]([CH3:2])[S:3]1 (rearrangement): broken C1–H4, C2–S3; formed C1–S3, C2–H4; Ea = 81 ± 1 kcal/mol, energy change -5 ± 1 kcal/mol

* * *

CCC1=C(F)[CH2:1][CH2:2][CH2:3][CH2:4]1 → CCC(C(F)=[CH2:1])=[CH2:4].[CH2:2]=[CH2:3] (retro-[4+2] cycloaddition): broken C1–C2, C3–C4; Ea = 69 ± 1 kcal/mol, energy change 46 ± 1 kcal/mol

CCC1=[C:1]([F:2])[CH2:3]CCC1 → CCC1=[C:1]=[CH:3]CCC1.[FH:2] (loss of hydrogen fluoride): broken C1–F2, C3–H4; formed F2–H4; Ea = 91 ± 1 kcal/mol, energy change 54 ± 1 kcal/mol

* * *

CC[C@@H]1C[B:1](C)[C@H:2]([CH3:3])C1 → CCC(C[BH:1]C)C[CH:2]=[CH2:3] (rearrangement): broken B1–C2, C3–H4; formed B1–H4; Ea = 32 ± 1 kcal/mol, energy change 24 ± 1 kcal/mol

CC[C@@H]1C[B:1](C)[C@H:2](C)[CH2:3]1 → CCC(C[BH:1]C)/[CH:3]=[CH:2]/C (rearrangement): broken B1–C2, C3–H4; formed B1–H4; Ea = 45 ± 1 kcal/mol, energy change 25 ± 1 kcal/mol

CC[C@@H]1C[B:1]([CH3:2])[C@H:3](C)C1 → CCC(C[B:1]=[CH2:2])C[CH2:3]C (rearrangement): broken B1–C3, C2–H4; formed C3–H4; Ea = 62 ± 1 kcal/mol, energy change 39 ± 1 kcal/mol

CC[C@@H]1CB(C)[C@H:1]([CH3:2])[CH2:3]1 → CCC1CB(C)[CH:1]=[CH:3]1.[CH4:2] (loss of methane): broken C1–C2, C3–H4; formed C2–H4; Ea = 84 ± 2 kcal/mol, energy change 13 ± 1 kcal/mol

* * *

CC1=C[C@@H](C)[NH:1][C@H:2]1[OH:3] → CC1=CC(C)[N:1]=[CH:2]1.[OH2:3] (loss of water): broken N1–H4, C2–O3; formed O3–H4; Ea = 46 ± 1 kcal/mol, energy change 6 ± 1 kcal/mol

* * *

CC(N=[CH2:1])=[S:2] → CC1=N[CH2:1][S:2]1 (ring closure (ring of 4)): formed C1–S2; Ea = 22 ± 1 kcal/mol, energy change -2 ± 1 kcal/mol

C=NC([CH3:1])=[S:2] → C=NC(=[CH2:1])[SH:2] ([1,3] hydrogen shift): broken C1–H3; formed S2–H3; Ea = 60 ± 1 kcal/mol, energy change 8 ± 1 kcal/mol

N(C([CH3:2])=[S:3])=[CH2:1] → N(=C1/[CH2:2][S:3]1)/[CH3:1] (rearrangement): broken C2–H4; formed C1–H4, C2–S3; Ea = 60 ± 1 kcal/mol, energy change 13 ± 1 kcal/mol

C=[N:1]C(=S)[CH3:2] → C=[NH+:1]C([S-])=[CH2:2] ([1,3] hydrogen shift): broken C2–H3; formed N1–H3; Ea = 61 ± 1 kcal/mol, energy change 23 ± 1 kcal/mol

C[C:3](=S)[N:2]=[CH2:1] → C[CH:3]=S.[CH:1]#[N:2] (loss of hydrogen cyanide): broken C1–H4, N2–C3; formed C3–H4; Ea = 82 ± 1 kcal/mol, energy change 11 ± 1 kcal/mol

* * *

C/N=N/[C:1]1=C[CH2:2]1 → C/N=N/[C:1]C=[CH2:2] (ring opening): broken C1–C2; Ea = 25 ± 1 kcal/mol, energy change -17 ± 1 kcal/mol

C1C(/N=N/[CH3:1])=[CH:2]1 → C1C(=NN=[CH2:1])[CH2:2]1 ([1,5] hydrogen shift): broken C1–H3; formed C2–H3; Ea = 57 ± 2 kcal/mol, energy change -22 ± 1 kcal/mol

C1=C(/[N:2]=N/[CH3:1])C1 → C1=C([NH:2]N=[CH2:1])C1 ([1,3] hydrogen shift): broken C1–H3; formed N2–H3; Ea = 64 ± 1 kcal/mol, energy change -4 ± 1 kcal/mol

* * *

C=C1C[C@H]2[O:1][C@@:2]2(C)[CH2:3]1 → C=C1CC([OH:1])[C:2](C)=[CH:3]1 (rearrangement): broken O1–C2, C3–H4; formed O1–H4; Ea = 59 ± 1 kcal/mol, energy change -13 ± 1 kcal/mol

C=C1C[C@@]2(C)[C@@H:2]([CH2:1]1)[O:3]2 → C=C1CC(C)([OH:3])[CH:2]=[CH:1]1 (rearrangement): broken C1–H4, C2–O3; formed O3–H4; Ea = 60 ± 1 kcal/mol, energy change -12 ± 1 kcal/mol

C=C1C[C@H]2[O:1][C@@:2]2([CH3:3])C1 → C=C1CC([OH:1])[C:2](=[CH2:3])C1 (rearrangement): broken O1–C2, C3–H4; formed O1–H4; Ea = 61 ± 1 kcal/mol, energy change -4 ± 1 kcal/mol

C=C1C[C@H:1]2[O:2][C@@:3]2(C)C1 → C=C1C[C:1](=[O:2])[CH:3](C)C1 (rearrangement): broken C1–H4, O2–C3; formed C3–H4; Ea = 64 ± 2 kcal/mol, energy change -21 ± 1 kcal/mol

C=C1C[C@@:4]2(C)[C@@H:2]([CH2:1]1)[O:3]2 → C=C(C[C:4](C)=[O:3])[CH:1]=[CH2:2] (rearrangement): broken C1–H5, C2–O3, C2–C4; formed C2–H5; Ea = 71 ± 1 kcal/mol, energy change -7 ± 1 kcal/mol